Lowest calculated barriers found (electronic energies, gas phase; relative to separate molecules; products apart, ions in contact; closed-shell steps only; machine-learned potential)

product, barrier, reaction energy (eV)

C#CC(C)(O)CONCC
C#C/C(C)=C/ONCC.O	3.28 ± 0.03	+0.34 ± 0.03
C#C.CCNOCC(C)=O	3.53 ± 0.03	+0.66 ± 0.03
C.C#CC(=O)CONCC	4.10 ± 0.03	+0.66 ± 0.03


CC(C)(C)[NH2+]CS
CC(C)C[NH2+]CS	2.48 ± 0.02	+0.23 ± 0.02
C.CC1(C)[NH2+]C1S	4.73 ± 0.09	+1.13 ± 0.02


C#CC(C)(C)NNC
C[NH+]1C=[C-]C(C)(C)N1	1.39 ± 0.02	+1.27 ± 0.02
C#CC(C)(C)N.C=N	3.06 ± 0.02	-0.22 ± 0.02
C=C1CNNC1(C)C	3.58 ± 0.09	-1.31 ± 0.02
C#CC(C)(C)NCN	4.35 ± 0.09	-0.93 ± 0.02


CCC(N)NC=N
CCC=N.N=CN	1.54 ± 0.02	+0.78 ± 0.02
CCC(N)/N=C\N	2.03 ± 0.02	+0.04 ± 0.02
CCC(N)/N=C/N	2.16 ± 0.02	+0.09 ± 0.02
C/C=C\N.N=CN	2.33 ± 0.02	+0.86 ± 0.02
CC/C=N\C=N.N	2.36 ± 0.02	+0.96 ± 0.02
CC[C@@H]1N[C@H](N)N1	2.87 ± 0.02	+0.79 ± 0.02
C#N.CCC(N)N	2.91 ± 0.02	+0.75 ± 0.02
CC.N=C/N=C\N	3.70 ± 0.02	+0.52 ± 0.02
CC.N=CNC=N	4.29 ± 0.02	+0.66 ± 0.02


C=C[C@H](Cl)[C@H](Br)OC
C=C/C=C(\Br)OC.Cl	2.53 ± 0.03	+0.65 ± 0.02
C.C=CC(Cl)C(=O)Br	3.83 ± 0.09	-0.14 ± 0.02
CC/C=C\Cl.O=CBr	3.86 ± 0.02	+0.06 ± 0.02


C#CN(C)CC.ClC1=CSC1
C=C(C1SC=C1Cl)N(C)CC	1.60 ± 0.03	-1.85 ± 0.03
CCN(C)[C]CC1SC=C1Cl	1.96 ± 0.09	-0.57 ± 0.03


CC[SiH](C)S.CSC1=CNS1
CC[Si@H](C)S[C@@H]1NS[C@H]1SC	1.35 ± 0.03	-0.80 ± 0.03
CS[C@H]1SN[C@@H]1[C@@H](C)[Si@@H](C)S	3.41 ± 0.09	-0.95 ± 0.03


C=C(SC1CC1=O)C(C)=N
C/C([NH-])=C(C)/[S+]=C\C=C=O	1.92 ± 0.03	+0.33 ± 0.03
CC(=N)C(C)=S.O=C1C=C1	1.93 ± 0.03	+1.03 ± 0.03
CC(=N)[C@]1(C)S[C@H]1C=C=O	2.07 ± 0.03	-1.08 ± 0.03
CC(=N)C(=S)COC1=CC1	2.17 ± 0.03	+1.35 ± 0.03
C=C(SC(C)=C=O)C(C)=N	3.21 ± 0.03	-0.91 ± 0.03